Calculated start, saddle point and product (gas phase, electronic energies; machine-learned potential, ±0.5 kcal/mol)

CC1NC(=C=O)C1=S → C[C@@]12NC(=C=O)[C@@H]1S2

13
reactant, positions in Å
C -0.55 1.48 1.04
C -0.42 0.65 -0.21
N -1.00 -0.75 -0.08
C 0.32 -1.25 -0.43
C 0.83 -2.48 -0.51
O 1.31 -3.52 -0.63
C 0.95 0.04 -0.47
S 2.45 0.64 -0.62
H -1.59 1.75 1.22
H 0.04 2.39 0.94
H -0.19 0.92 1.90
H -0.80 1.17 -1.09
H -1.67 -0.94 -0.81

13
transition state, 49 kcal/mol above the reactant
C -0.76 1.63 0.98
C -0.28 0.42 0.30
N -0.83 -0.84 0.20
C 0.32 -1.30 -0.54
C 0.72 -2.50 -0.90
O 1.11 -3.53 -1.26
C 0.98 0.06 -0.37
S 2.56 0.64 -0.38
H -1.81 1.83 0.77
H -0.15 2.47 0.66
H -0.62 1.51 2.05
H 0.22 0.69 -1.11
H -1.78 -1.00 -0.12

13
product, 10 kcal/mol relative to the reactant
C -0.78 1.68 0.80
C 0.03 0.47 0.47
N -0.59 -0.87 0.55
C 0.19 -1.26 -0.62
C 0.25 -2.37 -1.31
O 0.32 -3.34 -1.95
C 0.79 0.09 -0.76
S 1.84 0.46 0.69
H -1.75 1.62 0.30
H -0.26 2.58 0.48
H -0.95 1.74 1.87
H 0.94 0.66 -1.67
H -0.35 -1.37 1.40

Changing bonds at start, saddle and product (Å; atoms numbered as listed): C2-H12 1.09, 1.52, 2.33; C2-S8 2.90, 2.93, 1.83; C7-H12 2.18, 1.23, 1.08


NN1CCNC1=O → NN1CCN=C1O ([1,3] hydrogen shift)

14
reactant, positions in Å
N 0.87 1.79 -0.68
N 0.10 0.66 -0.38
C -0.25 0.43 1.02
C -0.80 -0.99 0.94
N 0.04 -1.55 -0.11
C 0.46 -0.55 -0.96
O 1.07 -0.68 -2.00
H 0.44 2.24 -1.48
H 1.78 1.47 -1.00
H 0.63 0.48 1.66
H -0.99 1.16 1.36
H -0.69 -1.53 1.87
H -1.86 -0.98 0.65
H -0.17 -2.44 -0.52

14
transition state, 58 kcal/mol above the reactant
N 0.53 1.76 -1.06
N 0.05 0.83 -0.12
C -1.01 -0.09 -0.57
C -0.94 -1.23 0.48
N 0.46 -1.13 0.91
C 0.92 0.03 0.56
O 2.13 0.20 0.96
H 0.64 2.65 -0.59
H 1.45 1.47 -1.38
H -0.77 -0.46 -1.57
H -1.97 0.41 -0.59
H -1.17 -2.20 0.06
H -1.61 -1.03 1.32
H 1.70 -1.01 1.40

14
product, 18 kcal/mol relative to the reactant
N 0.58 1.66 -0.98
N -0.01 0.77 -0.06
C -1.07 -0.08 -0.60
C -1.06 -1.23 0.42
N 0.31 -1.26 0.94
C 0.80 -0.13 0.63
O 2.03 0.30 0.92
H 0.85 2.49 -0.48
H 1.43 1.25 -1.37
H -0.79 -0.43 -1.60
H -2.01 0.46 -0.66
H -1.33 -2.18 -0.02
H -1.75 -1.02 1.24
H 2.44 -0.41 1.43

Changing bonds at start, saddle and product (Å; atoms numbered as listed): N5-H14 1.00, 1.34, 2.35; O7-H14 2.61, 1.36, 0.96